Loss of water, calculated (electronic energies, gas phase; products apart; closed-shell steps only; ±0.6 kcal/mol)

(barrier, reaction energy; kcal/mol)
- C=C[C@H]1CC[C@@]1(O)Br → C=CC1CC=C1Br.O: 80.6, 21.2
- OC(=S)C(F)OCS → FC1OCSC1=S.O: 51.6, -0.7
- CO[C@H]1[C@H]2CC[C@](C)(C2)[C@@H]1O → COC1=C[C@]2(C)CC[C@H]1C2.O: 75.6, 13.7
- COC/C(CO)=C(\C)[SiH3] → C=C(COC)C(C)=[SiH2].O: 69.5, 24.3
- C=NP(N)C(Cl)CO → C=NP(N)C(=C)Cl.O: 69.2, 14.7
- C=CC(O)C(N=C)=C(O)O → C=CC(O)C(=C=O)N=C.O: 52.6, 19.9
- O=C1CC(CCO)C(=O)O1 → C=CC1CC(=O)OC1=O.O: 71.7, 14.9
- OCC1=C(O)CCB1 → C=C1BCCC1=O.O: 29.8, 15.6
- N[C@H](O)[C@H]1OCCO[C@@H]1Cl → N/C=C1/OCCOC1Cl.O: 66.8, 17.6
- COC(C)CNCO → C=NCC(C)OC.O: 56.0, 12.9
- CC(O)CSC(=N)O → C/C=C/SC(=N)O.O: 65.5, 12.9
- C=CC(C)(O)C(=O)OCCC → C=CC(=C)C(=O)OCCC.O: 73.8, 14.4
- CC(O)(O)C(C)(O)OC=O → CC(=O)C(C)(O)OC=O.O: 47.5, 9.3
- N[C@H]1CC[C@](O)(F)C1 → NC1CC=C(F)C1.O: 75.0, 22.6
- C[C@H](S)[C@](C)(N)O → C=C(N)C(C)S.O: 57.3, 16.4